Calculated reactions, lowest barriers found (electronic energies, gas phase; reactants and products apart; closed-shell steps only; machine-learned potential, ±0.8 kcal/mol)

reaction, barrier, reaction energy (kcal/mol)
CC(=O)O.N=C=NCB(O)O >> CC(=O)O.N#CNCB(O)O  16  0
CC(=O)O.N=C=NCB(O)O >> CC(O)(O)N=C=NCB(O)O  41  6
CC(=O)O.CC(C)CN=C=N >> CC(C)CN(C#N)C(C)(O)O  29  -1
CC(=O)O.CC(C)CN=C=N >> C=C(O)O/C(N)=N\CC(C)C  41  12
CC(=O)O.CC(C)CN=C=N >> CC(C)/C=N/C(=N)C(C)(O)O  54  0
CC(=O)O.CC(C)CN=C=N >> CC(C)C(N=C=N)C(C)(O)O  84  3
CC(=O)O.N=C=NCC(=O)O >> CC(O)OC(=N)/N=C/C(=O)O  56  4
CC(=O)O.N=C=NCC(F)F >> CC(=O)OC(=N)NCC(F)F  13  -18
CC(=O)O.N=C=NCC(F)F >> C=C(O)O.N#CNCC(F)F  35  24
CC(=O)O.N=C=NCC(F)F >> CC(O)OC(=N)/N=C/C(F)F  53  3
CC(=O)O.N=C=NCC(F)F >> CC(O)(O)C(=N)/N=C/C(F)F  59  5
CC(=O)O.N=C=NCC(N)=O >> CC(=O)O/C(N)=N\CC(N)=O  12  -18
CC(=O)O.N=C=NCC(N)=O >> CC(O)(O)OC(=N)CN=C=N  24  11
CC(=O)O.N=C=NCC(N)=O >> CC(O)(O)N(C#N)CC(N)=O  32  -2
CC(=O)O.N=C=NCC(N)=O >> C=C(O)O/C(N)=N\CC(N)=O  39  10
CC(=O)O.N=C=NCC(N)=O >> CC(O)(O)NC(=O)CN=C=N  47  2
CC(=O)O.N=C=NCC1CO1 >> CC(=O)OC(=N)NCC1CO1  14  -17
CC(=O)O.N=C=NCC1CO1 >> CC(=O)N=C=NCC1CO1.O  49  7
CC(=O)O.N=C=NCC1CO1 >> C=C(O)OC(=N)NCC1CO1  52  4